Computed barriers and reaction energies (electronic energies, gas phase; reactants and products apart; from a machine-learned potential, ±0.6 kcal/mol)

reactant: C/[CH:1]=C(\F)[CH:2](C)[O:3][CH3:4]
product: C[CH2:1]/C(F)=[CH:2]\C.[O:3]=[CH2:4]
bonds: broken C2-O3, C4-H5; formed C1-H5
reaction energy: 11.1 kcal/mol
barrier: 51.8 kcal/mol

reactant: C1O[CH:2]=C1N=[O:1].SCN[CH3:3]
product: SCN[CH2:3][CH:2]1OC/C1=N/[OH:1]
bonds: broken C3-H4; formed O1-H4, C2-C3
reaction energy: -40.2 kcal/mol
barrier: 38.1 kcal/mol